Calculated reaction path (gas phase, no zero-point energy; machine-learned potential, ±0.6 kcal/mol)

BC1=NC(=S)CC1=S → S=C1CC2SBC2=N1

12
reactant, positions in Å
B 2.096 0.404 -0.957
C 0.793 0.053 -0.161
N 0.744 -0.578 0.977
C -0.613 -0.715 1.358
S -1.079 -1.443 2.724
C -1.514 -0.086 0.314
C -0.527 0.426 -0.688
S -0.709 1.235 -2.083
H 2.693 1.395 -0.700
H 2.475 -0.342 -1.797
H -2.192 -0.820 -0.118
H -2.121 0.712 0.742

12
transition state, 52.1 kcal/mol above the reactant
B 1.482 0.821 -1.076
C 0.942 0.564 0.359
N 0.778 0.029 1.518
C -0.526 -0.552 1.513
S -1.241 -1.226 2.790
C -1.124 -0.542 0.078
C -0.217 0.455 -0.562
S -0.208 1.889 -1.488
H 2.421 0.924 -1.792
H 0.945 -0.347 -1.433
H -1.042 -1.541 -0.347
H -2.165 -0.234 0.051

12
product, -22.0 kcal/mol relative to the reactant
B 1.634 1.342 -0.889
C 1.043 0.173 -0.030
N 0.897 -0.052 1.233
C -0.371 -0.670 1.404
S -0.840 -1.412 2.761
C -1.213 -0.457 0.142
C -0.135 -0.206 -0.898
S 0.098 1.401 -1.817
H 2.599 2.017 -0.941
H 0.028 -1.025 -1.592
H -1.866 -1.301 -0.056
H -1.828 0.432 0.294

Changing bonds at start, saddle and product (Å; atoms numbered as listed): B1–H10 1.19, 1.33, 2.95; B1–S8 3.13, 2.04, 1.80; C7–H10 3.29, 1.66, 1.09